Isomers by computed energy, eV (gas phase, no zero-point energy; best shapes found; ±0.03 eV)

C=C1C(CC)CC(=O)P1N  0.00
C=C1C(CC)C=C(O)P1N  0.34
CCC(C=C=O)/C(C)=P/N  0.91
CCC1CC(=O)P(=N)=C1C  0.99
C=C(O)P(N)C(=C)/C=C\C  1.13

SCc1cc[nH]c1Cl  0.00
SCC1=CCN=C1Cl  0.41
SCC1=C(Cl)N=CC1  0.56
ClC1=C2CSC2CN1  1.40